Calculated reactions, lowest barriers found (gas phase, no zero-point energy; products apart; closed-shell steps only; machine-learned potential)

Reactions of OB(O)[SiH2]OCOc1ccccc1
* OB(O)[Si@H]1OCOC2=C[C@@H]1C=CC2, activation energy 2.88 ± 0.04 eV, ΔE = 1.43 ± 0.04 eV
* OB(O)OCO[SiH2]c1ccccc1, activation energy 3.23 ± 0.04 eV, ΔE = -2.22 ± 0.04 eV
* O=CO[SiH2]B(O)O.c1ccccc1, activation energy 4.09 ± 0.04 eV, ΔE = -0.27 ± 0.04 eV

---

Reactions of O=CCO[SiH2]CC(=O)O
* C=C(O)O[SiH2]OCC=O, activation energy 1.38 ± 0.03 eV, ΔE = 0.25 ± 0.03 eV
* OC1=C[SiH2]OCC(O)O1, activation energy 1.67 ± 0.03 eV, ΔE = 0.79 ± 0.03 eV
* OC1(O)C[SiH2]OC=CO1, activation energy 2.13 ± 0.03 eV, ΔE = 0.81 ± 0.03 eV
* O=C(O)C[SiH]1OCCO1, activation energy 2.14 ± 0.03 eV, ΔE = -1.56 ± 0.03 eV
* O=C(O)CC1CO[SiH2]O1, activation energy 2.49 ± 0.03 eV, ΔE = -1.22 ± 0.03 eV
* O=CCO[SiH2]C=C(O)O, activation energy 3.03 ± 0.03 eV, ΔE = 0.99 ± 0.03 eV

---

Reactions of C[Si](C)(C)CO[SiH3]
* CC[Si](C)(C)O[SiH3], activation energy 2.86 ± 0.02 eV, ΔE = -1.87 ± 0.02 eV
* C[Si]1(C)CO[SiH2]C1.[H][H], activation energy 3.02 ± 0.02 eV, ΔE = 0.41 ± 0.02 eV
* C[Si](C)(CO)C[SiH3], activation energy 3.30 ± 0.02 eV, ΔE = 0.88 ± 0.02 eV
* C[Si](C)(C)C=O.[SiH4], activation energy 3.33 ± 0.02 eV, ΔE = 2.01 ± 0.02 eV
* C[Si](C)(C)C1O[SiH2]1.[H][H], activation energy 3.58 ± 0.02 eV, ΔE = 1.86 ± 0.02 eV
* C[Si]1(C)CC1.O[SiH3], activation energy 3.97 ± 0.09 eV, ΔE = 1.24 ± 0.02 eV
* C[Si](C)(C)C[SiH2]O, activation energy 4.57 ± 0.09 eV, ΔE = -1.26 ± 0.02 eV

---

Reactions of C=CSC(C)(OC)C(=C)[SiH3]
* CO/C(C)=C(/[SiH3])CCC=S, activation energy 0.90 ± 0.03 eV, ΔE = -0.21 ± 0.03 eV
* CO/C(C)=C(\[SiH3])CCC=S, activation energy 1.14 ± 0.03 eV, ΔE = -0.15 ± 0.03 eV
* C=C([SiH3])C(=C)OC.CC=S, activation energy 1.92 ± 0.03 eV, ΔE = 0.76 ± 0.03 eV
* C=CS/C(C)=C(/C)[SiH3].C=O, activation energy 2.22 ± 0.03 eV, ΔE = 0.49 ± 0.03 eV
* C=C([SiH3])C(=C)OC.C=CS, activation energy 2.38 ± 0.03 eV, ΔE = 0.88 ± 0.03 eV
* C=CSC(=C)C(=C)[SiH3].CO, activation energy 2.95 ± 0.03 eV, ΔE = 0.79 ± 0.03 eV

---

Reactions of COCO[SiH2]C(=O)O
* COCO[SiH2]O.[C-]#[O+], activation energy 1.31 ± 0.02 eV, ΔE = -0.88 ± 0.02 eV
* C=O.CO[SiH2]C(=O)O, activation energy 1.39 ± 0.02 eV, ΔE = 0.73 ± 0.02 eV
* COCO[SiH]1OC1=O.[H][H], activation energy 2.63 ± 0.02 eV, ΔE = 1.13 ± 0.02 eV
* COCO[SiH]=C=O.O, activation energy 3.11 ± 0.03 eV, ΔE = 1.92 ± 0.02 eV

---

Reactions of C=NC(C)C(C)(C)NC
* C/C=N/C.CN=C(C)C, activation energy 2.01 ± 0.03 eV, ΔE = 0.55 ± 0.03 eV
* C=NCC.CN=C(C)C, activation energy 4.19 ± 0.03 eV, ΔE = 0.72 ± 0.03 eV
* C.C=NC(C)/C(C)=N\C, activation energy 4.50 ± 0.03 eV, ΔE = 0.68 ± 0.03 eV